Easiest reactions found, calculated (gas phase, electronic energies; products apart)

reaction, barrier, reaction energy (kcal/mol)
N#CSC1=CCC(=S)S1>>S=C1C=CC(=S)S1.[C-]#[NH+]  44.5 ± 0.6  +20.8 ± 0.6
N#CSC1=CCC(=S)S1>>N#C/[S+]=C1/C=CC([S-])S1  45.9 ± 0.6  +42.0 ± 2.1
N#CSC1=CCC(=S)S1>>N#C/[S+]=C1/CC=C([S-])S1  48.5 ± 0.6  +35.0 ± 2.1
N#CSC1=CCC(=S)S1>>N#C/[S+]=C1\CC=C([S-])S1  48.8 ± 0.6  +35.0 ± 2.1
N#CSC1=CCC(=S)S1>>N#CSc1ccc(S)s1  53.3 ± 0.6  -9.2 ± 0.6
N#CSC1=CCC(=S)S1>>N#CC1CC(=S)SC1=S  63.0 ± 0.7  -9.7 ± 0.6